Addition, calculated barrier and reaction energy (gas phase, electronic energies; relative to separate molecules; closed-shell steps only; from a machine-learned potential)

(barrier, reaction energy; kcal/mol)
C=CC(S)CS.CC(C)=CN=S | C=CC(S)CS/[SH]=N/C=C(C)C | 22.0 ± 2.2 | -3.4 ± 2.2
C=CC(S)CS.CC(C)=CN=S | C=CC(S)CSSNC=C(C)C | 24.2 ± 2.2 | -38.9 ± 2.2
C[C@H]1C(=S)[C@@H]1F.O=CCN(Cl)Br | CC1=C(S[C@H](O)CN(Cl)Br)[C@@H]1F | 24.5 ± 0.8 | -17.0 ± 0.8
C=C1CPC1=S.O=C1SOC([O-])=C=[S+]1 | C=C1CP=C1SOC1SOC([O-])=C=[S+]1 | 30.7 ± 1.0 | 5.6 ± 1.0
C=C1CCNN1.OC/N=C\Br | OCN(CBr)CC1=NNCC1 | 34.1 ± 0.8 | -28.9 ± 0.8
CC(=O)C=C=O.S=CC1CNO1 | CC(=O)C(C=O)S/C=C1\CNO1 | 38.8 ± 0.8 | -19.8 ± 0.8
C=C/N=C/C=O.NNC[SiH3] | NN(C[SiH3])CC/N=C/C=O | 40.6 ± 0.7 | -18.4 ± 0.7
CC(=S)C(N)=S.NC=C=C=C=S | CC(=S)C(=S)NC(=S)C#CCN | 50.1 ± 0.9 | -24.8 ± 0.9
C=C(N)C(Cl)Cl.C=NCC(=S)Cl | CC(N)(/C=N/CC(=S)Cl)C(Cl)Cl | 57.6 ± 2.2 | -25.7 ± 0.8
C=NC(=C)CO.O[SiH2]S | C=NC(CO)CO[SiH2]S | 61.1 ± 0.6 | -13.8 ± 0.6